Calculated barriers (electronic energies, gas phase; relative to separate molecules; ±0.8 kcal/mol)

{"reactant": "C/N=C(/F)OC.C/N=C(\\N)Cl", "reactions_kcal_mol": [{"product": "CNC(F)(OC)N(C)C(=N)Cl", "barrier": 29.5, "type": "addition"}, {"product": "C=N[C@@](F)(OC)N(C)[C@@H](N)Cl", "barrier": 35.6, "type": "addition"}, {"product": "C/N=C(/Cl)NC(F)(NC)OC", "barrier": 39.0, "type": "addition"}, {"product": "C=N[C@@](N)(Cl)[C@@](F)(NC)OC", "barrier": 47.5, "type": "addition"}]}